Calculated reaction energies (gas phase, no zero-point energy; relative to separate molecules; products apart, ions in contact; closed-shell steps only)

CC1(C)CCC(C#N)(N=N)O1
  CC1(C)CCC(=C=N)O1.N#N   reaction energy -98 ± 3 kJ/mol  (loss of nitrogen)
  CC1(C)CCC2(C=N2)O1.N#N   reaction energy -75 ± 3 kJ/mol  (loss of nitrogen)
  C=C(C)CCC(O)(C#N)N=N   reaction energy +50 ± 3 kJ/mol
  CC(C)(O)C/C=C(/C#N)N=N   reaction energy +35 ± 3 kJ/mol
  C=CC(C)(C)OC(=C=N)N=N   reaction energy +204 ± 3 kJ/mol
CS(=O)C(CCCl)C(=O)O
  C[S+](O)[CH-]CCCl.O=C=O   reaction energy +97 ± 3 kJ/mol  (loss of carbon dioxide)
  [CH2-][S+](O)C(CCCl)C(=O)O   reaction energy +134 ± 3 kJ/mol  ([1,3] hydrogen shift)
  CS(=O)C(CCCl)=C(O)O   reaction energy +70 ± 3 kJ/mol  ([1,3] hydrogen shift)
  C=CCl.C[S+](O)/C=C(\[O-])O   reaction energy +184 ± 3 kJ/mol
C=C(O)/N=C(/N)C(C)C=O
  C/C=C(N)/N=C(/O)CC=O   reaction energy -3 ± 3 kJ/mol  ([1,5] shift of a group)
  C/C(C=O)=C(N)/N=C(\C)O   reaction energy -59 ± 3 kJ/mol  ([1,5] hydrogen shift)
  C/C=C(N)/N=C(\C)O.[C-]#[O+]   reaction energy -13 ± 3 kJ/mol  (loss of carbon monoxide)
  C=C(O)NC(=N)C(C)C=O   reaction energy +9 ± 3 kJ/mol  ([1,3] hydrogen shift)
  CC(=O)/N=C(/N)C(C)C=O   reaction energy -77 ± 3 kJ/mol  ([1,3] hydrogen shift)
CC1=C(S)CO1.N/C=C(/F)P1NO1
  C[C@]1([C@@](F)(C=N)P2NO2)OC[C@@H]1S   reaction energy -103 ± 4 kJ/mol  (addition)
  C=C1OC[C@]1(S)[C@@H](N)[C@@H](F)P1NO1   reaction energy -76 ± 4 kJ/mol  (addition)
C=C(C=O)C(N)(Cl)CS
  C=C(C=O)C(=[NH2+])CS.[Cl-]   reaction energy +51 ± 3 kJ/mol  (dissociation)
  C=C(C=O)C(=N)CS.Cl   reaction energy +70 ± 3 kJ/mol  (loss of hydrogen chloride)
  NC1(Cl)CSC/C1=C\O   reaction energy -24 ± 3 kJ/mol
  N[C@]1(Cl)CSC[C@H]1C=O   reaction energy -59 ± 3 kJ/mol
  C/C(C=O)=C(/N)Cl.C=S   reaction energy +85 ± 3 kJ/mol
  NC1(Cl)CSC/C1=C/O   reaction energy -32 ± 3 kJ/mol
  C=C1[C@H](O)N[C@]1(Cl)CS   reaction energy +70 ± 3 kJ/mol
ON1C=CCC1S
  O[NH+]1C=CCC1[S-]   reaction energy +64 ± 2 kJ/mol  ([1,3] hydrogen shift)
  O[N+]1=CCCC1[S-]   reaction energy +25 ± 2 kJ/mol  ([1,4] hydrogen shift)
  O.SC1C=CC=N1   reaction energy -113 ± 2 kJ/mol  (loss of water)
  O[C@H]1C=N[C@H](S)C1   reaction energy -146 ± 2 kJ/mol  ([1,3] shift of a group)
  [O-][NH+]1C=CCC1S   reaction energy +81 ± 2 kJ/mol  ([1,2] hydrogen shift)
  O.SC1=NC=CC1   reaction energy -131 ± 2 kJ/mol  (loss of water)
  C1=CN=CC1.OS   reaction energy -16 ± 2 kJ/mol
  [O-][N+]1=CCCC1S   reaction energy -19 ± 2 kJ/mol  ([1,4] hydrogen shift)
CC(=O)C(CC=O)C(=O)O
  C/C(O)=C/CC=O.O=C=O   reaction energy +13 ± 2 kJ/mol  (loss of carbon dioxide)
  CC(=O)C(/C=C/O)C(=O)O   reaction energy +44 ± 2 kJ/mol  ([1,3] hydrogen shift)
  C=C(O)C(CC=O)C(=O)O   reaction energy +46 ± 2 kJ/mol  ([1,3] hydrogen shift)
CCSC(C)(N)F
  CCSC(C)=N.F   reaction energy +36 ± 2 kJ/mol  (loss of hydrogen fluoride)
  C=C(N)SCC.F   reaction energy +70 ± 2 kJ/mol  (loss of hydrogen fluoride)
  CC(=N)F.CCS   reaction energy +59 ± 2 kJ/mol
  CC(N)=S.CCF   reaction energy +43 ± 2 kJ/mol
  C=C(F)SCC.N   reaction energy +103 ± 2 kJ/mol  (loss of ammonia)
  C.CCSC(=N)F   reaction energy +57 ± 2 kJ/mol  (loss of methane)
CCC1=CCC(C)(SC)C1
  C=C1CC=C(CC)C1.CS   reaction energy +103 ± 3 kJ/mol  (loss of methanethiol)
C=NC(=C)OC(=C)S
  C=C=S.C=NC(C)=O   reaction energy -1 ± 2 kJ/mol
  C=C=NCCC(=O)S   reaction energy -82 ± 2 kJ/mol  ([3,3] sigmatropic shift)
  C=NC(=C)OC(C)=S   reaction energy -57 ± 2 kJ/mol  ([1,3] hydrogen shift)
  C#CN=C.CC(=O)S   reaction energy +71 ± 2 kJ/mol
  C#CS.C=NC(C)=O   reaction energy +65 ± 2 kJ/mol
  C=N[C]CCC(=O)S   reaction energy +10 ± 2 kJ/mol  ([2,3] sigmatropic shift)
O=C(O)C(Cc1ccc(Cl)cc1)C1CCC1
  C=C(CC)C(Cc1ccc(Cl)cc1)C(=O)O   reaction energy -21 ± 5 kJ/mol
CC(CC(=O)O)C(=O)O
  CC1CC(=O)OC1(O)O   reaction energy +44 ± 2 kJ/mol
  CC1CC(O)(O)OC1=O   reaction energy +47 ± 2 kJ/mol
  CC1CC(=O)OC1=O.O   reaction energy +61 ± 2 kJ/mol  (loss of water)
  CC1=C(O)OC(O)(O)C1   reaction energy +145 ± 2 kJ/mol
  CC(C=C(O)O)C(=O)O   reaction energy +103 ± 2 kJ/mol  ([1,3] hydrogen shift)
  CC(C)C(=O)O.O=C=O   reaction energy -18 ± 2 kJ/mol  (loss of carbon dioxide)
  CC(=C=O)CC(=O)O.O   reaction energy +168 ± 2 kJ/mol  (loss of water)
  CCCC(=O)O.O=C=O   reaction energy -15 ± 2 kJ/mol  (loss of carbon dioxide)
  CC(C=C=O)C(=O)O.O   reaction energy +168 ± 2 kJ/mol  (loss of water)